Computed reactant, transition state and product (electronic energies, gas phase; ±0.02 eV)

CC[C@@H](Cl)[C@H](N)O → CCC(Cl)C=O.N (loss of ammonia)

Reactant (Å):
C 1.0 2.0 -0.4
C -0.5 1.4 -0.3
C -0.5 0.1 0.5
Cl -2.2 -0.1 1.1
C -0.2 -1.2 -0.3
N -0.2 -2.4 0.5
O 1.2 -1.0 -0.8
H 1.6 1.3 -1.0
H 1.4 2.1 0.6
H 0.9 3.0 -0.8
H -1.1 2.1 0.3
H -0.9 1.3 -1.2
H 0.1 0.1 1.4
H -0.8 -1.2 -1.2
H -0.5 -2.2 1.4
H -0.8 -3.0 0.0
H 1.6 -1.7 -0.5

Transition state (Å), 1.60 eV above it:
C 0.9 2.0 -0.4
C -0.5 1.5 -0.2
C -0.5 0.1 0.5
Cl -2.2 -0.2 1.1
C -0.1 -1.0 -0.4
N -0.1 -2.3 0.4
O 1.2 -1.0 -0.8
H 1.5 1.3 -0.9
H 1.4 2.2 0.6
H 0.9 3.0 -0.9
H -1.1 2.2 0.3
H -1.0 1.3 -1.2
H 0.1 0.1 1.4
H -0.8 -1.1 -1.2
H -0.3 -2.3 1.3
H -0.6 -3.1 -0.1
H 1.1 -2.2 -0.0

Product (Å), at 0.33 eV:
C 0.9 2.3 -0.6
C -0.5 1.7 -0.3
C -0.4 0.3 0.2
Cl -2.0 -0.3 0.7
C 0.1 -0.7 -0.9
N -0.1 -2.9 1.0
O 1.3 -0.7 -1.2
H 1.4 1.8 -1.3
H 1.5 2.3 0.3
H 0.8 3.4 -0.9
H -1.0 2.3 0.4
H -1.1 1.7 -1.2
H 0.2 0.2 1.1
H -0.6 -1.2 -1.4
H -0.5 -2.7 1.9
H -0.8 -3.6 0.5
H 0.8 -3.5 1.1

Bond lengths, start to saddle to product (Å; atoms in order): C5–N6 1.44, 1.54, 2.92; O7–H17 0.96, 1.39, 3.59; N6–H17 2.17, 1.19, 1.01